Easiest reactions found, calculated (electronic energies, gas phase; reactants and products apart; closed-shell steps only)

**C[C@@H]1NC=C[Si@H]1C**

| product | reaction energy (kcal/mol) | barrier (kcal/mol) | kind |
|---|---|---|---|
| CC1[NH+]=CC[Si-]1C | 42.0 ± 0.5 | 66.2 ± 0.5 | [1,2] hydrogen shift |
| C=C[SiH](C)CC=N | 10.5 ± 0.5 | 73.0 ± 0.5 |  |
| C=C[SiH](C)/C=C\N | 11.0 ± 0.5 | 74.5 ± 0.5 |  |
| C[C@@H]1N2C[C@H]2[Si@H]1C | 35.0 ± 0.5 | 75.5 ± 0.5 |  |
| C.CC1N=CC=[SiH]1 | 46.1 ± 0.5 | 78.3 ± 0.5 | loss of methane |
| CC/[Si](C)=C\C=N | 24.1 ± 0.5 | 84.3 ± 0.5 |  |

**COC(C)(OC)N(C)CCO**

| product | reaction energy (kcal/mol) | barrier (kcal/mol) | kind |
|---|---|---|---|
| C=CN(C)C(C)(OC)OC.O | 6.8 ± 0.8 | 71.9 ± 0.8 | loss of water |
| CC(=O)N(C)CCO.COC | -6.2 ± 0.8 | 79.7 ± 0.8 |  |
| C.COC(OC)=[N+](C)[CH-]CO | 58.0 ± 0.8 | 91.6 ± 0.8 | loss of methane |
| CO[C@@](C)(O)N(C)[C@@H](C)CO | -5.2 ± 0.8 | 112.5 ± 2.1 |  |

**CCC(C)(O)C(=S)N(C)NC**

| product | reaction energy (kcal/mol) | barrier (kcal/mol) | kind |
|---|---|---|---|
| C=N.CCC(C)(O)/C(S)=N\C | 10.8 ± 0.8 | 50.1 ± 0.8 |  |
| CCC(C)=O.CNN(C)C=S | 7.3 ± 0.8 | 66.2 ± 0.8 |  |
| C/C=C(\C)C(=S)N(C)NC.O | 10.3 ± 0.8 | 77.7 ± 0.8 | loss of water |

**C=C(C)/C=C(\O)Cl**

| product | reaction energy (kcal/mol) | barrier (kcal/mol) | kind |
|---|---|---|---|
| CC(C)=CC(=O)Cl | -19.7 ± 0.5 | 19.7 ± 0.5 | [1,5] hydrogen shift |
| C=C(C)C=C=O.Cl | 8.4 ± 0.5 | 48.5 ± 0.5 | loss of hydrogen chloride |

**C=N[C@@]1(C(C)=S)[C@@H]2CO[C@@H]21**

| product | reaction energy (kcal/mol) | barrier (kcal/mol) | kind |
|---|---|---|---|
| C=N[C@]12[C@@H]3OC[C@H]1[C@@]2(C)S3 | -26.1 ± 0.7 | 28.9 ± 2.1 |  |
| C=CC(C=O)(N=C)C(C)=S | -29.9 ± 0.7 | 34.0 ± 2.1 |  |
| C=C1SCN[C@]12[C@@H]1CO[C@@H]12 | -14.1 ± 0.7 | 48.8 ± 0.7 |  |

**C=C=C(C)C#CONC**

| product | reaction energy (kcal/mol) | barrier (kcal/mol) | kind |
|---|---|---|---|
| C=C=C(C)C=C=O.C=N | -51.6 ± 0.6 | 13.3 ± 0.7 |  |
| C#CC(C)=C=CONC | -8.2 ± 0.6 | 56.8 ± 0.6 | [1,5] hydrogen shift |

**CC(=C=NC(O)ON)N(N)O**

| product | reaction energy (kcal/mol) | barrier (kcal/mol) | kind |
|---|---|---|---|
| C/C(C#N)=N\N.NOC=O.O | -52.4 ± 0.8 | 15.8 ± 0.8 |  |
| CC(C#N)N(N)O.NOC=O | -28.1 ± 0.8 | 19.8 ± 0.8 |  |
| CC(=C=NC(O)ON)N=N.O | -24.5 ± 0.8 | 32.7 ± 0.8 | loss of water |
| CC(=C=[NH+]C(O)ON)N(N)[O-] | 5.6 ± 0.8 | 40.7 ± 0.8 | [1,5] hydrogen shift |
| CC(=C=NC(O)ON)N=O.N | -8.0 ± 0.8 | 43.5 ± 0.8 | loss of ammonia |

**CC=C1COC1.COCSP**

| product | reaction energy (kcal/mol) | barrier (kcal/mol) | kind |
|---|---|---|---|
| COCSPC(C)C1COC1 | -29.4 ± 0.8 | 35.4 ± 0.8 | addition |
| CCC1(PSCOC)COC1 | -27.7 ± 0.8 | 67.5 ± 0.8 | addition |
| CO[C@@H](SP)[C@H](C)C1COC1 | -27.5 ± 0.8 | 89.2 ± 0.8 | addition |